Loss of propene, calculated (gas phase, no zero-point energy; closed-shell steps only; machine-learned potential, ±0.6 kcal/mol)

(barrier; kcal/mol)
CS/C(C)=N/OC(C)C | C=CC.CS/C(C)=N/O | 70.4
CS/C(C)=N/OC(C)C | C=CC.CSC(C)N=O | 66.4
C=CC/C(O)=[O+]/C[Si](C)(C)C | C=CC.C[Si](C)(C)C[O+]=C=O | 71.2
C=C(C)C(O)(OC)C(C)=O | C=CC.COC(=O)C(C)=O | 83.3
C[C+](C)CN(C)C | C=CC.C=[N+](C)C | 24.7
CC(C)C/N=C(\Cl)CN | C=CC.C=NC(Cl)CN | 61.4